Isomers by computed energy, eV (gas phase, no zero-point energy; best shapes found)

C=C(OC=O)SC#CS  0.00
C=C1OCOC(=C=S)S1  0.17 ± 0.03
S=C1C[C@@]23OCO[C@@]12S3  0.49 ± 0.03
S=C1CSC#COCO1  0.97 ± 0.03

CCCC(=O)C#N  0.00
N#CC1CCCO1  0.09 ± 0.02
N#C/C=C\CCO  0.31 ± 0.02
N#C/C=C/CCO  0.34 ± 0.02
C=CCC(O)C#N  0.46 ± 0.02
N=C=CCCC=O  1.03 ± 0.02
[C]1N[C@@H]2CC[C@H]1O2  1.76 ± 0.02
O=CCCC1C=N1  1.77 ± 0.02
C=CCOC=C=N  2.26 ± 0.02

CC=C=CCCC=O  0.00
CC#CC1CCCO1  0.08 ± 0.01
C=CCC(O)C#CC  0.47 ± 0.01
C=C=C=CCCCO  0.91 ± 0.01
CC1=C2OCCCC12  1.22 ± 0.01

O=CCC(=O)/C=N\O  0.00
N#CC1(O)CCOO1  0.85 ± 0.02
ON=C=C1CCOO1  3.66 ± 0.02
O=C(C#[N+]O)CC[O-]  3.83 ± 0.09

CC1(O)CCOC1  0.00
C=CC(C)(O)CO  0.33 ± 0.01
C[C@@H]1OC[C@]1(C)O  0.67 ± 0.01
C[C@@H]1[C@@H](O)[C@]1(C)O  0.74 ± 0.01

CC([BH2-][SH+]CCCCS)(C#N)ON=O  0.00
CC1([BH2-][SH+]CCCCS)ON=C1N=O  1.92 ± 0.10
CC1([BH2-][SH+]CCCCS)ON2ON=C21  4.01 ± 0.04